Calculated reactions and barriers (gas phase, no zero-point energy)

N[C@@H]1[BH:1]N(N)[C@H:2]1[F:3] → NC1[BH-:1]([F:3])[N+](N)=[CH:2]1 (rearrangement): broken C2–F3; formed B1–F3; barrier 35.9 ± 0.5 kcal/mol, ΔE -21.2 ± 0.5 kcal/mol

NN1[C@H](F)[C@@H:2]([NH2:1])[BH:3]1 → NN(C(F)[CH:2]=[NH:1])[BH2:3] (rearrangement): broken N1–H4, C2–B3; formed B3–H4; barrier 62.3 ± 0.5 kcal/mol, ΔE +1.1 ± 0.5 kcal/mol

N[C@H]1[C@H](F)[N:2]([NH2:3])[BH:1]1 → N[C@@H]([C@H](F)[N:2]=[NH:3])[BH2:1] (rearrangement): broken B1–N2, N3–H4; formed B1–H4; barrier 62.9 ± 0.5 kcal/mol, ΔE +38.1 ± 0.5 kcal/mol

N[C@H]1B[N:1]([NH2:2])[C@@H:3]1F → N[C@H]1[BH-]=[N:1][NH2+:2][C@@H:3]1F ([1,2] shift of a group): broken N1–C3; formed N2–C3; barrier 68.7 ± 2.1 kcal/mol, ΔE +10.5 ± 0.5 kcal/mol

NN1B[C@H:2]([NH2:1])[C@H:3]1F → NN(B[CH:2]=[NH:1])[CH2:3]F (rearrangement): broken N1–H4, C2–C3; formed C3–H4; barrier 93.0 ± 0.5 kcal/mol, ΔE -3.4 ± 0.5 kcal/mol